Substituent effects on [R]C(CN)CCO, computed (gas phase, no zero-point energy; products apart; closed-shell steps only; lowest routes found; machine-learned potential, ±0.6 kcal/mol)

R = formyl: NCC(C=O)CCO → C=N.O=CCCCO

| R | barrier (kcal/mol) | reaction energy (kcal/mol) |
|---|---|---|
| formyl | 100 | 21 |
| difluoromethyl | 108 | 24 |
| cyclopropyl | 104 | 22 |
| trimethylsilyl | 100 | 20 |
| 2-hydroxyethyl | 107 | 22 |
| chloromethyl | 101 | 22 |